Calculated reaction path (electronic energies, gas phase; ±0.5 kcal/mol)

CN(C)CBBr → CN1CB(Br)C1.[H][H] (loss of hydrogen)

Reactant (Å):
B -1.72 -0.58 -0.28
C -0.58 0.26 -0.94
Br -3.34 -0.82 -1.26
N 0.68 0.42 -0.21
C 1.32 -0.85 0.04
C 0.49 1.17 1.01
H -1.69 -1.10 0.78
H -0.98 1.25 -1.18
H -0.36 -0.18 -1.93
H 0.74 -1.50 0.71
H 2.29 -0.68 0.50
H 1.47 -1.38 -0.90
H 0.06 2.15 0.79
H 1.45 1.32 1.50
H -0.17 0.66 1.73

Transition state (Å), 52.2 kcal/mol above it:
B -1.13 -0.81 -0.30
C -0.75 0.67 -0.77
Br -2.17 -2.17 -1.24
N 0.70 0.48 -0.42
C 0.59 -0.97 -0.18
C 1.09 1.21 0.77
H -1.60 -0.78 0.91
H -1.21 1.51 -0.25
H -0.86 0.82 -1.84
H -0.66 -1.14 0.82
H 1.17 -1.33 0.68
H 0.87 -1.56 -1.05
H 1.05 2.28 0.56
H 2.12 0.95 1.03
H 0.45 1.01 1.64

Product (Å), at +29.2 kcal/mol:
B -0.80 -0.96 -0.88
C -0.71 0.61 -0.79
Br -2.14 -2.21 -1.32
N 0.77 0.43 -0.75
C 0.71 -1.04 -0.47
C 1.46 1.22 0.24
H -2.53 -0.59 2.11
H -1.12 0.97 0.17
H -1.07 1.25 -1.59
H -2.07 -0.94 2.59
H 0.82 -1.26 0.60
H 1.43 -1.64 -1.03
H 1.35 2.28 -0.00
H 2.52 0.97 0.24
H 1.06 1.06 1.25

Changing bonds at start, saddle and product (Å; atoms numbered as listed): B1–H7 1.18, 1.29, 3.48; C5–H10 1.10, 1.61, 4.14; B1–C5 3.07, 1.74, 1.57; H7–H10 2.46, 1.01, 0.74